Computed reactions and their energies (gas phase, no zero-point energy; products apart; closed-shell steps only)

reaction, reaction energy (kJ/mol)
OB(O)C=S>>OB1OC1S  129 ± 1
OB(O)C=S>>C=S.O=BO  116 ± 1
OB(O)C=S>>O[B-]12C=[SH]1=[O+]2  264 ± 2
OB(O)C=S>>OB1OC1=S.[H][H]  249 ± 1
COc1ccc(C=S)cc1>>C=[O+]C1C=CC(=C[S-])C=C1  310 ± 9
COc1ccc(C=S)cc1>>C=O.S=Cc1ccccc1  61 ± 3